Calculated reaction energies (gas phase, no zero-point energy; relative to the pair in contact; products in contact; closed-shell steps only; machine-learned potential, ±3 kJ/mol)

C[Si](C)(Cl)C[N+](=O)[O-].[Br-]
→ C=[N+]([O-])[O-].C[Si](C)(Cl)Br: reaction energy 118 kJ/mol  (substitution at silicon)
→ C[Si](C)(Cl)CBr.O=N[O-]: reaction energy 109 kJ/mol  (substitution at carbon)
→ C[Si](C)(Cl)CN=O.[O-]Br: reaction energy 310 kJ/mol  (substitution at oxygen)

* * *

C=CC[Si](C)(C)Cl.C=[NH2+]
→ C[Si](C)(Cl)C[CH+]CCN: reaction energy -4 kJ/mol  (addition)
→ C[NH2+]C/C=C/[Si](C)(C)Cl: reaction energy -64 kJ/mol  (addition)

* * *

CC#[O+].CC(=O)OC[Si](C)(C)Cl
→ CC(=O)/[O+]=C(/C)OC[Si](C)(C)Cl: reaction energy -14 kJ/mol  (addition)
→ CC(=O)Cl.CC1=[O+][Si](C)(C)CO1: reaction energy -62 kJ/mol
→ C=[O+][C@@]1(C)O[C@@]1(C)O[Si](C)(C)Cl: reaction energy 45 kJ/mol

* * *

C=C[O-].CP(C)C[Si](C)(C)Cl
→ C=CO.CP(C)[CH-][Si](C)(C)Cl: reaction energy 21 kJ/mol  (hydrogen transfer between molecules)
→ C=COP(C)C.[CH2-][Si](C)(C)Cl: reaction energy 109 kJ/mol  (substitution at phosphorus)

* * *

CC(C)(C)C[Si](C)(C)Cl.[Cl-]
→ C=C(C)C.C[Si](C)(C)Cl.[Cl-]: reaction energy 73 kJ/mol

* * *

C[Si](C)(Cl)CCN.[OH-]
→ O.[CH2-][Si](C)(Cl)CCN: reaction energy 5 kJ/mol  (hydrogen transfer between molecules)
→ C[Si](C)(Cl)[CH-]CN.O: reaction energy -1 kJ/mol  (hydrogen transfer between molecules)

* * *

COC[Si](C)(C)Cl.[OH-]
→ O.[CH2-][Si](C)(Cl)COC: reaction energy -5 kJ/mol  (hydrogen transfer between molecules)
→ CO[CH-][Si](C)(C)Cl.O: reaction energy 16 kJ/mol  (hydrogen transfer between molecules)

* * *

CC#[O+].C[Si](C)(Cl)CC(F)(F)F
→ CC(=O)F.C[Si](C)(Cl)C[C+](F)F: reaction energy 13 kJ/mol  (halogen transfer)
→ C/C=[O+]/C(C(F)(F)F)[Si](C)(C)Cl: reaction energy 37 kJ/mol  (addition)

* * *

C[Si](C)(Cl)CCCl.O=[N+]=O
→ O=[N+]([O-])Cl.[CH2+]C[Si](C)(C)Cl: reaction energy 22 kJ/mol
→ C[Si](C)(Cl)O[N+](=O)CCCl: reaction energy -247 kJ/mol

* * *

C#CC[Si](C)(C)Cl.C[S-]
→ CS.[CH-]=C=C[Si](C)(C)Cl: reaction energy 59 kJ/mol  (hydrogen transfer between molecules)
→ CS/C=[C-]\C[Si](C)(C)Cl: reaction energy 73 kJ/mol  (addition)
→ CS/C=[C-]/C[Si](C)(C)Cl: reaction energy 70 kJ/mol  (addition)

* * *

C[Si](C)(Cl)Cc1ccco1.[OH3+]
→ C[Si](C)(Cl)CC1=[O+]CC=C1.O: reaction energy -101 kJ/mol  (hydrogen transfer between molecules)

* * *

CS(=O)C[Si](C)(C)Cl.C[S-]
→ C/S([O-])=C\[Si](C)(C)Cl.CS: reaction energy 50 kJ/mol  (hydrogen transfer between molecules)
→ CSC[Si](C)(C)Cl.CS[O-]: reaction energy 62 kJ/mol  (substitution at oxygen)